Loss of hydrogen chloride, calculated (gas phase, electronic energies; products apart; closed-shell steps only; ±0.6 kcal/mol)

reaction energy in kcal/mol
CCCC1=CC(C)(Cl)C1 | C=C1C=C(CCC)C1.Cl | +21
C[C@H]1CS[C@@H]1C(=O)Cl | CC1CSC1=C=O.Cl | +34
C[C@]1(O)OCNC(=O)[C@]1(C)Cl | C=C1C(=O)NCOC1(C)O.Cl | +18
C[C@H]1CCC[C@@]1(C)Cl | C=C1CCCC1C.Cl | +22
C/C(P)=C(/CCl)OC=N | C=C(OC=N)C(C)=P.Cl | +15
CC[C@]1(Cl)CCC[C@@H]1Cl | CCC1(Cl)C=CCC1.Cl | +18
Cl[C@H]1C=N[C@@H]1Cl | Cl.ClC1=CN=C1 | +52
O=C=C(Cl)C1=C(Cl)CC1O | Cl.O=C=C=C1C(Cl)=CC1O | +24
CSC(C)(O)Cl | C=C(O)SC.Cl | +20
C[C@H]1C(=O)[C@H](C=O)BC=C1Cl | CC1=C=CBC(C=O)C1=O.Cl | +54